Easiest computed reactions found for CC(=N)N(C)C, by partner (electronic energies, gas phase; relative to separate molecules; closed-shell steps only; ±3 kJ/mol)

| partner | products | barrier (kJ/mol) | reaction energy (kJ/mol) |
|---|---|---|---|
| dimethylamine | CN(C)C(C)(N)N(C)C | 186 | -24 |
| nitrone | C=[N+]([O-])CC(C)(N)N(C)C | 136 | -28 |
| phosphaethene | C=C(NPC)N(C)C | 85 | -91 |
| methylamine | CNC(C)(N)N(C)C | 198 | -24 |
| phosphine | CC(NP)N(C)C | 258 | -37 |
| 1,3-butadiene | C=CC(C)NC(=C)N(C)C | 187 | -26 |